Substituent effects on [R]CN with formic acid, calculated (gas phase, no zero-point energy; reactants and products apart; lowest routes found; ±2 kJ/mol)

R = methoxy: COCN.O=CO → COCNC=O.O

barrier relative to R = H, reaction energy (kJ/mol)
aminomethyl: -4, -31
cyclobutyl: -2, -28
tert-butyl: -1, -31
cyclopropyl: 0, -27
H: 0, -27
trimethylsilyl: 0, -31
fluoromethyl: +8, -26
isopropenyl: +9, -27
2-furyl: +13, -22
methoxy: +16, -18
hydroxy: +21, -24
difluoromethyl: +23, -21
cyano: +29, -11
(R = H: 155 kJ/mol)